Calculated reaction energies (gas phase, electronic energies; products apart; from a machine-learned potential, ±0.6 kcal/mol)

reaction, reaction energy (kcal/mol)
OCN1C=CC=CC1>>C=C/C=C\C=N\CO  +12.4
OCN1C=CC=CC1>>C1=CCNC=C1.C=O  +19.7
OCN1C=CC=CC1>>C1=CCCN=C1.C=O  +18.4
OCN1C=CC=CC1>>C1=CCN=CC1.C=O  +19.0
OCN1C=CC=CC1>>OCC1C=CC=NC1  -1.2
OCN1C=CC=CC1>>C1=CC2CN(C1)CO2  +3.4